Computed reactions and their energies (electronic energies, gas phase; products apart; closed-shell steps only; from a machine-learned potential, ±3 kJ/mol)

Start: CCC1CC=C(N)C1=S
  CCC1=C(S)C(N)=CC1   reaction energy 30 kJ/mol
  C/C=C/C/C=C(/N)C=S   reaction energy 113 kJ/mol
  NC1=C(S)[C@@H]2CC[C@H]1C2   reaction energy 14 kJ/mol
  CCC1=C([S-])C(=[NH2+])CC1   reaction energy 26 kJ/mol
  CCC1CCC(=N)C1=S   reaction energy 32 kJ/mol
Start: C=CC(=O)C(C)(C)SC
  C=CC(O)=C(C)C.C=S   reaction energy 154 kJ/mol
  C=C(C)SC.CC=C=O   reaction energy 116 kJ/mol
  C=C=C(O)C(C)(C)SC   reaction energy 114 kJ/mol
  CC1(C)SCCCC1=O   reaction energy -83 kJ/mol
  CSC1(C)CCCC1=O   reaction energy -77 kJ/mol
Start: CC[C@@H]1C(=C=O)[C@@H]1OC
  CCCC(=C=C=O)OC   reaction energy -75 kJ/mol
  C=O.CCC1C=C1C=O   reaction energy 117 kJ/mol
  C/C=C/C(C=O)=C/OC   reaction energy -90 kJ/mol
Start: CC/C(=C\C#CN=O)SC
  CSC1=CC(C#[N+][O-])CC1   reaction energy -168 kJ/mol
  C/C=C(\C=C=CN=O)SC   reaction energy -17 kJ/mol
  CSC1(C=C=CN=O)CC1   reaction energy 15 kJ/mol
  C=C(C=C=C(C)N=O)SC   reaction energy -34 kJ/mol
  CSC1C=C=C(N=O)CC1   reaction energy 19 kJ/mol
Start: B/C=C/[C@@H](N)[C@H](C)CC
  BC=C.CCC(C)C=N   reaction energy 89 kJ/mol
  B/C=C/C=N.CCCC   reaction energy 74 kJ/mol
Start: CC[C@@H](C)[C@@H]1C[C@@H]1[SiH3]
  CCC(C)C/C=C\[SiH3]   reaction energy -18 kJ/mol